Isomers by computed energy, kJ/mol (gas phase, no zero-point energy; best shapes found; from a machine-learned potential, ±1.9 kJ/mol)

CN(N)CC(N)Cl < CN([NH3+])[CH-]C(N)Cl < CN(N)[CH-]C([NH3+])Cl
0, 274, 282

---

CCC(S)=C=N < CCC#CNS < CCC=C=[NH+][S-]
0, 107, 119